Computed barriers for different R in [R]CC(Cl)c1ccco1 (loss of hydrogen chloride) (gas phase, no zero-point energy; products apart; lowest routes found; from a machine-learned potential, ±3 kJ/mol)

R = chloro: ClCC(Cl)c1ccco1 → Cl.Cl/C=C/c1ccco1

| R | barrier relative to R = H (kJ/mol) | reaction energy (kJ/mol) |
|---|---|---|
| silyl | -20 | 53 |
| aminomethyl | -17 | 60 |
| ethyl | -2 | 60 |
| H | 0 | 67 |
| cyanomethyl | 9 | 58 |
| chloro | 19 | 62 |
(R = H: 199 kJ/mol)